Computed reactions, easiest found (gas phase, electronic energies; relative to separate molecules; ±0.8 kcal/mol)

C1CC2=C(O1)S2.CP1CC1F

| product | reaction energy (kcal/mol) | barrier (kcal/mol) | kind |
|---|---|---|---|
| CP1CC(F)C2=C(CCO2)S1 | -120.8 | 20.9 |  |